Calculated reaction energies (gas phase, no zero-point energy; products in contact; ±0.5 kcal/mol)

CC(=O)C([O-:1])[CH2:2][Cl:3]>>CC(=O)C1[O:1][CH2:2]1.[Cl-:3]
broken C2-Cl3; formed O1-C2
ΔE -10.7 kcal/mol

O=C(C(CCl)[O-:2])[CH3:1]>>[O-]C(C(CCl)[OH:2])=[CH2:1]
broken C1-H3; formed O2-H3
ΔE -3.1 kcal/mol

CC(=O)C([O-:1])[CH2:2]Cl>>CC(=O)C([OH:1])[CH-:2]Cl
broken C2-H3; formed O1-H3
ΔE 23.5 kcal/mol

CC(=O)[CH:1]([O-:2])[CH2:3][Cl:4]>>CC(=O)[C:1]([OH:2])=[CH2:3].[Cl-:4]
broken C1-H5, C3-Cl4; formed O2-H5
ΔE -39.5 kcal/mol